Calculated relative energies of isomers, eV (electronic energies, gas phase; best shapes found; ±0.03 eV)

CC(=O)NS/C(Cl)=N\O  0.00
CC(=O)O/N=C(/Cl)SN  0.08
CC1(O)NSC(Cl)=NO1  0.33
CC(=O)NSC(Cl)N=O  0.70
C/C(O)=N/SC(Cl)N=O  1.09

C[C@@H]1/C(=N/CO)CCO[C@H]1N  0.00
C=C/C(=N\CO)[C@@H](C)[C@H](N)O  0.47
C=C(/N=C/O)[C@@H](C)[C@H](N)OC  0.47
CC(C=N)/C(CCO)=N/CO  0.56

CO[C@@H]1S[C@@H]2C[C@H]1[C@H]2F  0.00
CO/C=C/C(F)CC=S  0.23
CO[C@@H]1S[C@H]2C[C@H](F)[C@H]21  0.34
CO[C@H](S)[C@H]1C=C[C@@H]1F  0.70

CC1(C)OCCSC1=S  0.00
C[C@@]12CS[C@@H]1SCCO2  0.22
C=C1OCCSC1SC  0.50
C=C(C)C1SCCOS1  0.81
CC1=CSC1SCCO  0.81
C=C(C)OCCSC=S  0.86

C#C/C=C(/N)CCOC=O  0.00
C=C=CC(=N)CCOC=O  0.00
C=C1N=C2CCOCOC12  0.65
C#CC1OCOCCC1=N  0.96
C=C=COCOCCC#N  1.03
C#CC(OCO)C(=N)C=C  1.47

CC[C@@]1(C)O[C@H](C)SC1=O  0.00
C=C(CC)C(=O)SC(C)O  0.59
C=CSC(=O)C(C)(O)CC  0.67
CCC(C)(C=O)OC(C)=S  0.76
C=COC(C)(CC)C(=O)S  1.05